Calculated reaction path (gas phase, no zero-point energy; ±2 kJ/mol)

CC1C=NC(=O)CO1 → CC12CN1C(=O)CO2

Reactant (Å):
C -2.04 0.02 -0.44
C -0.55 0.28 -0.49
C 0.23 -0.98 -0.73
N 1.24 -1.40 -0.06
C 1.72 -0.52 0.95
O 2.50 -0.92 1.78
C 1.23 0.91 0.89
O -0.18 0.90 0.72
H -2.27 -0.65 0.38
H -2.38 -0.42 -1.38
H -2.57 0.96 -0.29
H -0.32 0.96 -1.33
H -0.10 -1.59 -1.57
H 1.72 1.43 0.06
H 1.45 1.41 1.82

Transition state (Å), 185 kJ/mol above it:
C -2.11 0.21 -0.56
C -0.68 0.07 -0.18
C 0.17 -0.96 -0.69
N 1.40 -1.29 -0.22
C 1.90 -0.46 0.71
O 2.97 -0.59 1.29
C 1.16 0.82 1.11
O -0.24 0.94 0.68
H -2.72 -0.16 0.27
H -2.34 -0.37 -1.45
H -2.36 1.26 -0.72
H 0.10 0.02 -1.49
H -0.35 -1.70 -1.30
H 1.67 1.68 0.68
H 1.14 0.91 2.19

Product (Å), at 46 kJ/mol:
C -2.01 -0.37 0.05
C -0.57 -0.06 -0.19
C 0.28 -0.75 -1.17
N 0.45 -0.97 0.32
C 1.50 -0.12 0.79
O 2.55 -0.50 1.23
C 1.06 1.33 0.64
O -0.25 1.28 0.10
H -2.20 -1.42 -0.14
H -2.63 0.23 -0.62
H -2.27 -0.13 1.08
H 1.04 -0.18 -1.67
H -0.07 -1.63 -1.69
H 1.75 1.84 -0.03
H 1.05 1.84 1.60

Changing bonds at start, saddle and product (Å; atoms numbered as listed): C2-H12 1.10, 1.52, 2.19; C2-N4 2.49, 2.49, 1.46; C3-H12 2.10, 1.26, 1.08


C=C(C)C(=C)C(=C)F → C=C(C)C1=C(F)CC1 (ring closure (ring of 4))

Reactant (Å):
C -1.48 -0.85 -1.56
C -0.89 -0.51 -0.41
C -1.45 -0.90 0.93
C 0.35 0.30 -0.41
C 0.50 1.38 -1.19
C 1.42 -0.10 0.52
C 2.16 0.69 1.29
F 1.61 -1.43 0.56
H -2.41 -1.42 -1.56
H -1.05 -0.60 -2.51
H -0.73 -1.51 1.48
H -2.37 -1.46 0.82
H -1.65 -0.01 1.54
H 1.44 1.92 -1.21
H -0.31 1.73 -1.82
H 1.98 1.75 1.29
H 2.94 0.28 1.91

Transition state (Å), 164 kJ/mol above it:
C -1.57 -0.51 -1.56
C -0.92 -0.62 -0.39
C -1.46 -1.42 0.76
C 0.35 0.06 -0.19
C 0.87 1.16 -0.94
C 1.26 -0.01 0.83
C 1.98 1.20 0.93
F 1.56 -1.09 1.58
H -2.55 -0.96 -1.70
H -1.14 0.03 -2.39
H -0.77 -2.22 1.03
H -2.42 -1.87 0.50
H -1.59 -0.80 1.64
H 1.83 1.08 -1.42
H 0.20 1.92 -1.35
H 1.43 2.11 1.12
H 3.03 1.21 1.21

Product (Å), at 9 kJ/mol:
C -1.50 -0.47 -1.57
C -0.91 -0.68 -0.38
C -1.37 -1.74 0.57
C 0.22 0.13 0.03
C 0.96 1.28 -0.63
C 1.03 0.19 1.10
C 1.88 1.33 0.64
F 1.09 -0.50 2.23
H -2.34 -1.07 -1.89
H -1.14 0.30 -2.24
H -0.57 -2.44 0.79
H -2.21 -2.30 0.16
H -1.67 -1.30 1.52
H 1.48 1.03 -1.55
H 0.37 2.18 -0.77
H 1.82 2.24 1.22
H 2.93 1.08 0.45

Bond lengths, start to saddle to product (Å; atoms in order): C5-C7 3.06, 2.18, 1.57


C=C1COC1C(=N)P → C=C1COC1C(N)=P ([1,3] hydrogen shift)

Reactant (Å):
C 1.15 1.16 -1.28
C 0.69 0.80 -0.09
C 0.30 1.52 1.18
O 0.09 0.24 1.84
C 0.37 -0.49 0.63
C -0.84 -1.25 0.13
N -1.97 -1.21 0.72
P -0.59 -2.40 -1.28
H 1.30 2.20 -1.53
H 1.39 0.42 -2.03
H 1.09 2.09 1.66
H -0.62 2.10 1.14
H 1.22 -1.18 0.75
H -1.89 -0.59 1.53
H -1.87 -2.23 -1.83
H 0.04 -1.47 -2.14

Transition state (Å), 172 kJ/mol above it:
C 1.31 1.14 -1.26
C 0.81 0.82 -0.08
C 0.34 1.55 1.16
O -0.05 0.28 1.76
C 0.41 -0.47 0.61
C -0.67 -1.24 -0.06
N -1.87 -1.33 0.42
P -0.62 -2.36 -1.50
H 1.49 2.17 -1.53
H 1.54 0.38 -1.99
H 1.12 2.04 1.74
H -0.51 2.21 1.03
H 1.23 -1.13 0.87
H -2.06 -0.94 1.34
H -2.18 -2.08 -0.62
H -0.41 -1.35 -2.48

Product (Å), at -25 kJ/mol:
C 0.79 1.34 -1.46
C 0.56 0.90 -0.23
C 0.21 1.49 1.11
O 0.05 0.15 1.65
C 0.48 -0.47 0.41
C -0.55 -1.41 -0.17
N -1.80 -1.16 0.28
P -0.17 -2.56 -1.37
H 0.78 2.40 -1.69
H 0.98 0.65 -2.26
H 1.01 2.03 1.62
H -0.72 2.06 1.15
H 1.43 -0.98 0.53
H -1.86 -0.66 1.16
H -2.54 -1.79 0.05
H 1.22 -2.28 -1.34

Changing bonds at start, saddle and product (Å; atoms numbered as listed): P8-H15 1.41, 1.80, 2.87; N7-H15 2.75, 1.32, 1.00